Calculated start, saddle point and product (gas phase, electronic energies; from a machine-learned potential, ±2 kJ/mol)

C=[O+]C.O=C=CS → C=O.CC(S)C#[O+] (substitution at carbon)

Reactant (Å):
C 1.5 -1.9 -1.1
C 1.5 -1.6 0.2
O 1.5 -1.2 1.3
S 1.2 -0.5 -2.1
H 1.7 -2.9 -1.4
H 2.4 -0.2 -2.4
C -0.8 0.6 1.9
O -0.7 0.6 0.7
C -1.6 1.3 -0.3
H -1.6 1.2 2.3
H -0.0 0.1 2.5
H -1.0 1.9 -0.8
H -2.0 0.5 -0.9
H -2.3 1.8 0.3

Transition state (Å), 167 kJ/mol above it:
C 1.1 -0.3 -1.0
C 1.8 0.1 0.1
O 2.4 0.5 1.0
S 1.3 0.8 -2.4
H 0.8 -1.3 -1.1
H 1.9 -0.0 -3.2
C -1.2 -0.7 2.2
O -0.5 -0.7 1.2
C -1.1 0.6 -0.4
H -2.1 -0.1 2.3
H -0.9 -1.3 3.1
H -0.6 1.5 -0.3
H -1.1 0.1 -1.4
H -2.0 0.5 0.2

Product (Å), at -138 kJ/mol:
C 0.4 0.3 -1.0
C 1.2 0.6 0.2
O 1.9 0.9 1.0
S 1.4 0.8 -2.4
H 0.2 -0.8 -1.0
H 2.2 -0.3 -2.4
C -0.7 -1.7 2.4
O -0.2 -1.0 1.5
C -0.9 1.1 -0.9
H -1.6 -1.3 3.0
H -0.3 -2.7 2.6
H -0.7 2.2 -0.9
H -1.5 0.8 -1.8
H -1.5 0.9 -0.0

Bond lengths, start to saddle to product (Å; atoms in order): O8-C9 1.48, 2.16, 3.28; C1-C9 4.50, 2.49, 1.53